Calculated relative energies of isomers, kcal/mol (gas phase, no zero-point energy; best shapes found; ±0.6 kcal/mol)

isomer,energy
CSCCCP(C)(C)=O,0
CSCCC=P(C)(C)O,38
C=P(C)(O)CCCSC,38
CSC1CCP1(C)(C)O,44
CSCC1CP1(C)(C)O,62